Computed reactant, transition state and product (gas phase, no zero-point energy; ±0.6 kcal/mol)

c1c[nH]cn1 → C1=NCN=C1 ([1,5] hydrogen shift)

Start (Å)
C 0.40 0.18 1.17
C 0.98 0.24 -0.07
N -0.04 -0.01 -0.95
C -1.17 -0.21 -0.22
N -0.94 -0.11 1.06
H 0.87 0.32 2.13
H 1.99 0.43 -0.39
H 0.04 -0.04 -1.95
H -2.11 -0.44 -0.68

Saddle point (Å), 50.9 kcal/mol above the start
C 0.46 0.11 1.07
C 0.95 0.53 -0.16
N -0.01 0.40 -1.10
C -1.08 -0.21 -0.35
N -0.79 -0.36 0.96
H 0.97 0.11 2.02
H 1.93 0.88 -0.42
H -0.34 -0.86 -1.16
H -2.07 -0.26 -0.77

Product (Å), 16.6 kcal/mol from the start
C 0.48 0.08 1.07
C 0.95 0.68 -0.20
N 0.13 0.41 -1.15
C -0.91 -0.39 -0.53
N -0.61 -0.56 0.89
H 0.97 0.15 2.03
H 1.84 1.27 -0.35
H -0.96 -1.37 -1.01
H -1.87 0.10 -0.65

Bond lengths, start to saddle to product (Å; atoms in order): N3–H8 1.00, 1.30, 2.09; C4–H8 2.11, 1.28, 1.09


C/N=C/N(N)C(Cl)OC → C/N=C/N(N)[C]OC.Cl (loss of hydrogen chloride)

Start (Å)
C 2.98 -0.94 -0.02
N 1.78 -0.58 -0.75
C 0.80 -0.15 -0.05
N -0.41 0.17 -0.64
N -0.45 0.28 -2.04
C -1.20 1.17 0.00
Cl -0.36 2.78 0.03
O -1.46 0.87 1.32
C -2.43 -0.16 1.45
H 3.81 -0.32 -0.37
H 3.23 -1.98 -0.23
H 2.88 -0.81 1.07
H 0.81 -0.03 1.03
H -0.42 -0.66 -2.41
H 0.41 0.72 -2.34
H -2.10 1.32 -0.59
H -3.37 0.14 0.98
H -2.59 -0.31 2.51
H -2.09 -1.09 0.99

Saddle point (Å), 63.9 kcal/mol above the start
C 3.22 -0.55 -0.23
N 1.88 -0.42 -0.76
C 0.94 -0.27 0.08
N -0.39 -0.15 -0.32
N -0.51 0.08 -1.73
C -1.27 1.00 0.17
Cl -0.16 2.46 0.36
O -1.69 0.72 1.46
C -2.84 -0.10 1.46
H 3.85 0.24 -0.65
H 3.64 -1.50 -0.54
H 3.25 -0.48 0.86
H 1.05 -0.22 1.16
H -0.67 -0.78 -2.24
H 0.32 0.55 -2.09
H -1.40 0.76 -1.50
H -3.64 0.37 0.89
H -3.14 -0.22 2.50
H -2.63 -1.08 1.03

Product (Å), 31.0 kcal/mol from the start
C 3.08 -0.41 -0.00
N 1.82 -0.17 -0.68
C 0.78 -0.20 0.02
N -0.47 0.03 -0.58
N -0.41 0.53 -1.90
C -1.69 -0.13 -0.05
Cl 0.47 3.45 -1.25
O -1.57 -0.53 1.21
C -2.83 -0.70 1.86
H 3.72 0.47 -0.14
H 3.58 -1.26 -0.46
H 2.96 -0.60 1.07
H 0.72 -0.41 1.09
H 0.28 -0.03 -2.40
H 0.11 2.25 -1.65
H -1.34 0.37 -2.28
H -3.36 0.25 1.91
H -2.62 -1.06 2.86
H -3.43 -1.43 1.32

Bond lengths, start to saddle to product (Å; atoms in order): N5–H15 1.02, 1.02, 1.82; C6–Cl7 1.81, 1.85, 4.35; C6–H16 1.09, 1.69, 2.31; N5–H16 2.42, 1.14, 1.01; Cl7–H15 3.23, 3.15, 1.31


CN/C(=C\N)C(C)=O → C[NH2+]/C(C=N)=C(/C)[O-] ([1,4] hydrogen shift)

Start (Å)
C 2.00 -0.26 1.18
N 1.36 -0.74 -0.05
C 0.09 -0.16 -0.26
C -0.98 -0.68 0.38
N -0.88 -1.74 1.24
C -0.02 0.95 -1.21
C -1.36 1.58 -1.48
O 0.98 1.33 -1.81
H 1.40 -0.55 2.04
H 2.12 0.83 1.19
H 2.98 -0.72 1.28
H 1.95 -0.48 -0.84
H -1.97 -0.25 0.27
H -0.04 -2.29 1.11
H -1.71 -2.28 1.40
H -1.81 1.95 -0.55
H -2.05 0.87 -1.92
H -1.22 2.41 -2.16

Saddle point (Å), 21.2 kcal/mol above the start
C 1.97 -0.20 1.13
N 1.14 -0.87 0.11
C -0.08 -0.15 -0.21
C -1.15 -0.89 0.28
N -0.81 -2.00 0.90
C -0.02 1.03 -0.99
C -1.32 1.76 -1.30
O 1.06 1.46 -1.41
H 1.39 -0.13 2.04
H 2.25 0.79 0.78
H 2.86 -0.80 1.32
H 1.68 -1.04 -0.73
H -2.18 -0.57 0.16
H 0.48 -1.84 0.61
H -1.53 -2.62 1.22
H -1.72 2.21 -0.39
H -2.07 1.08 -1.70
H -1.11 2.55 -2.01

Product (Å), 14.8 kcal/mol from the start
C 1.90 -0.28 1.28
N 1.19 -0.78 0.07
C -0.10 -0.14 -0.15
C -1.17 -0.82 0.47
N -0.93 -1.88 1.18
C -0.03 0.88 -1.11
C -1.28 1.64 -1.48
O 1.07 1.17 -1.63
H 1.26 -0.47 2.13
H 2.05 0.79 1.15
H 2.85 -0.79 1.39
H 1.74 -0.55 -0.76
H -2.17 -0.42 0.30
H 1.01 -1.78 0.19
H -1.79 -2.28 1.53
H -1.71 2.13 -0.62
H -2.03 0.96 -1.89
H -1.03 2.38 -2.23

Bond lengths, start to saddle to product (Å; atoms in order): N5–H14 1.01, 1.33, 2.19; N2–H14 2.39, 1.27, 1.02